Calculated reactions, lowest barriers found (gas phase, no zero-point energy; relative to the pair in contact; products in contact; ±0.6 kcal/mol)

reaction, barrier, reaction energy (kcal/mol)
C=CC1CO1.[CH2-]C#N>>C=CC([O-])CCC#N  11  -39
C=CC1CO1.[CH2-]C#N>>C=CC(C[O-])CC#N  13  -34
C=CC1CO1.[CH2-]C#N>>CC#N.[CH2-]/C=C1/CO1  18  14
C=CC1CO1.[CH2-]C#N>>C=C[C-]1CO1.CC#N  19  14
C=CC1CO1.[CH2-]C#N>>C=[C-]C1CO1.CC#N  21  16
C=CC1CO1.[CH2-]C#N>>CC#N.[CH-]=CC1CO1  22  19
C=CC1CO1.[CH2-]C#N>>C=CC=C.N#CC[O-]  35  -20
C=CC1CO1.[CH2-]C#N>>C=CC(CC#N)O[CH2-]  40  14
C=CC1CO1.[CH2-]C#N>>C=C[CH-]OCCC#N  48  -4